Lowest calculated barriers found (gas phase, no zero-point energy; relative to separate molecules; products apart, ions in contact; closed-shell steps only)

Reactions of CC(C)=C(C)C(O)(O)SN
→ CC(=C(O)O)C(C)(C)SN: barrier 35 ± 1 kcal/mol, reaction energy -4 ± 1 kcal/mol  ([1,3] shift of a group)
→ CC(C)=C(C)C(=O)SN.O: barrier 42 ± 1 kcal/mol, reaction energy -2 ± 1 kcal/mol  (loss of water)

* * *

Reactions of N/C(O)=C\OC(O)N=S
→ N/C(O)=C\[O-].OC=[N+]=S: barrier 14 ± 2 kcal/mol, reaction energy 3 ± 2 kcal/mol  (dissociation)

* * *

Reactions of CC1=C(ON)P(C)C1
→ C=C(C)/C(ON)=P/C: barrier 29 ± 1 kcal/mol, reaction energy 8 ± 1 kcal/mol  (ring opening)

* * *

Reactions of CNNC=N
→ CN/N=C/N: barrier 47 ± 1 kcal/mol, reaction energy 0 ± 1 kcal/mol  ([1,3] hydrogen shift)
→ C=N.N=CN: barrier 56 ± 1 kcal/mol, reaction energy -3 ± 1 kcal/mol

* * *

Reactions of CC[C@H](C(C)=O)[C@@H](S)C=N
→ CC[C@H]1C(S)=CN[C@]1(C)O: barrier 62 ± 1 kcal/mol, reaction energy -5 ± 1 kcal/mol
→ CC/C(=C(\C)O)C(S)C=N: barrier 72 ± 1 kcal/mol, reaction energy 11 ± 1 kcal/mol  ([1,3] hydrogen shift)
→ CCCC(C)=O.N=CC=S: barrier 78 ± 1 kcal/mol, reaction energy 21 ± 1 kcal/mol
→ C.CC[C@@H]1C(=O)N=C[C@@H]1S: barrier 86 ± 1 kcal/mol, reaction energy 0 ± 1 kcal/mol  (loss of methane)
→ CCC(C(C)=O)/C(S)=C\N: barrier 91 ± 1 kcal/mol, reaction energy -5 ± 1 kcal/mol  ([1,3] hydrogen shift)
→ C=C=O.CCCC(S)C=N: barrier 92 ± 1 kcal/mol, reaction energy 27 ± 1 kcal/mol  (loss of ketene)
→ C#N.CCC(CS)C(C)=O: barrier 99 ± 1 kcal/mol, reaction energy 7 ± 1 kcal/mol  (loss of hydrogen cyanide)

* * *

Reactions of C=C(CS)OC(C)(C)C=O
→ C=C(C)C=O.CC(=O)CS: barrier 42 ± 1 kcal/mol, reaction energy 1 ± 1 kcal/mol
→ CC1(C)O/C(=C\S)CC1O: barrier 42 ± 1 kcal/mol, reaction energy -14 ± 1 kcal/mol
→ CC(C)=COCC(=O)CS: barrier 42 ± 1 kcal/mol, reaction energy 0 ± 1 kcal/mol  ([3,3] sigmatropic shift)
→ CC(C)(C=O)OC1(C)CS1: barrier 45 ± 1 kcal/mol, reaction energy 0 ± 1 kcal/mol
→ CC(=O)CS.CC(C)=C=O: barrier 60 ± 1 kcal/mol, reaction energy 5 ± 1 kcal/mol
→ CC1(C)COC/C(=C\S)O1: barrier 63 ± 1 kcal/mol, reaction energy -2 ± 1 kcal/mol
→ C=C(C)C=O.C=C(O)CS: barrier 63 ± 1 kcal/mol, reaction energy 11 ± 1 kcal/mol
→ CC1(C)COC/C(=C/S)O1: barrier 65 ± 1 kcal/mol, reaction energy -4 ± 1 kcal/mol

* * *

Reactions of B/C(C)=C(/C)S.BrC[C@@]12C[C@@H]1C2
→ CC1=C(C)[BH-](C2(CBr)CCC2)[SH+]1: barrier 20 ± 1 kcal/mol, reaction energy -51 ± 1 kcal/mol
→ CC1=C(C)[BH-](C2CC(CBr)C2)[SH+]1: barrier 20 ± 1 kcal/mol, reaction energy -51 ± 1 kcal/mol
→ C/C(S)=C(\C)BC[C@H]1C[C@@H]1CBr: barrier 28 ± 1 kcal/mol, reaction energy -49 ± 1 kcal/mol

* * *

Reactions of CN(CN)C/C=C/O
→ CN(CN)CCC=O: barrier 62 ± 1 kcal/mol, reaction energy -8 ± 1 kcal/mol  ([1,3] hydrogen shift)
→ CN1CCC(O)NC1: barrier 69 ± 1 kcal/mol, reaction energy -18 ± 1 kcal/mol
→ CN1C[C@H](CO)[C@@H]1N: barrier 103 ± 1 kcal/mol, reaction energy 0 ± 1 kcal/mol

* * *

Reactions of CC[C@H]1C[C@H]1Br
→ C=CC(Br)CC: barrier 49 ± 2 kcal/mol, reaction energy -9 ± 1 kcal/mol
→ C=C(CC)CBr: barrier 72 ± 1 kcal/mol, reaction energy -9 ± 1 kcal/mol
→ Br.CCC1C=C1: barrier 76 ± 1 kcal/mol, reaction energy 46 ± 1 kcal/mol  (loss of hydrogen bromide)
→ CCC1(Br)CC1: barrier 87 ± 1 kcal/mol, reaction energy -2 ± 1 kcal/mol

* * *

Reactions of C[C@H]1CO[C@@H](C)[C@@H]1CP
→ C=C[C@H](CP)[C@@H](C)CO: barrier 68 ± 1 kcal/mol, reaction energy 15 ± 1 kcal/mol
→ C/C=C(\CP)C(C)CO: barrier 83 ± 1 kcal/mol, reaction energy 12 ± 1 kcal/mol
→ C=C(C)[C@@H](CP)[C@H](C)O: barrier 87 ± 1 kcal/mol, reaction energy 10 ± 1 kcal/mol
→ CC[C@H](CP)[C@@H](C)C=O: barrier 91 ± 2 kcal/mol, reaction energy 2 ± 1 kcal/mol

* * *

Reactions of Br[C@]12C[C@H]1O[SiH2]O2
→ C=C1O[SiH2]OC1Br: barrier 34 ± 1 kcal/mol, reaction energy -17 ± 1 kcal/mol
→ O=CCC1(Br)O[SiH2]1: barrier 59 ± 1 kcal/mol, reaction energy 36 ± 1 kcal/mol
→ O[SiH2]OC1(Br)C=C1: barrier 78 ± 1 kcal/mol, reaction energy 18 ± 1 kcal/mol
→ O[SiH2]OC1C=C1Br: barrier 80 ± 1 kcal/mol, reaction energy 20 ± 1 kcal/mol

* * *

Reactions of NCO[C@H]1C[C@H](O[SiH3])O1
→ NCOC(CC=O)O[SiH3]: barrier 32 ± 1 kcal/mol, reaction energy -9 ± 1 kcal/mol
→ C=COCN.O=CO[SiH3]: barrier 41 ± 1 kcal/mol, reaction energy 0 ± 1 kcal/mol  (retro-[2+2] cycloaddition)
→ C=CO[SiH3].NCOC=O: barrier 51 ± 1 kcal/mol, reaction energy -2 ± 1 kcal/mol  (retro-[2+2] cycloaddition)
→ C=N.O[C@H]1C[C@H](O[SiH3])O1: barrier 53 ± 1 kcal/mol, reaction energy 20 ± 1 kcal/mol